N=C=NCBr with 8 partners: lowest calculated barriers found (gas phase, electronic energies; reactants and products apart; machine-learned potential, ±0.6 kcal/mol)

barrier and reaction energy in kcal/mol
formic acid → N=C(NCBr)OC=O   13   -18
methyl vinyl ether → COC(C)N(C#N)CBr   23   -27
cyclopentadiene → BrC/N=C1/N[C@@H]2C=C[C@H]1C2   28   -21
dimethylborane → CB(C)C(Br)N=C=N.[H][H]   28   -2
hydrogen fluoride → N/C(F)=N/CBr   29   -18
furan → N=C1[C@@H]2C=C[C@@H](O2)N1CBr   29   -5
isoprene → C=C(C)CCC(=N)/N=C\Br   31   -23
hydroxylamine → N=C(NCBr)ON   35   -28